Computed reactions, easiest found (gas phase, electronic energies; products apart; closed-shell steps only; machine-learned potential)

Reactant: C=C(C)/C(=C/C=C\O)SC
Product: C=C(C)C(/C=C\C=O)SC
Reaction energy: 0 ± 1 kcal/mol
Barrier: 30 ± 1 kcal/mol

* * *

Reactant: CN1C[C@H](O)[C@@H]1C#CF
Product: C=NCC(O)C=C=CF
Reaction energy: -24 ± 1 kcal/mol
Barrier: 29 ± 1 kcal/mol

Reactant: CN1C[C@H](O)[C@@H]1C#CF
Product: CN(C=C=CF)CC=O
Reaction energy: -26 ± 1 kcal/mol
Barrier: 33 ± 1 kcal/mol

Reactant: CN1C[C@H](O)[C@@H]1C#CF
Product: C[N+]12CC(O)C1[C-]=C2F
Reaction energy: 35 ± 1 kcal/mol
Barrier: 47 ± 1 kcal/mol

Reactant: CN1C[C@H](O)[C@@H]1C#CF
Product: CN1C=CC1C#CF.O
Reaction energy: 20 ± 1 kcal/mol
Barrier: 82 ± 1 kcal/mol

* * *

Reactant: NCO/C(=C\O)CO
Product: C=N.O=C(CO)CO
Reaction energy: 4 ± 1 kcal/mol
Barrier: 35 ± 1 kcal/mol

Reactant: NCO/C(=C\O)CO
Product: C=N.O/C=C(\O)CO
Reaction energy: 12 ± 1 kcal/mol
Barrier: 42 ± 1 kcal/mol

Reactant: NCO/C(=C\O)CO
Product: NCO[C@]1(O)C[C@@H]1O
Reaction energy: 4 ± 1 kcal/mol
Barrier: 79 ± 2 kcal/mol

* * *

Reactant: CN/C=C(/CCO)N(C)N
Product: C=O.CN/C=C(/C)N(C)N
Reaction energy: 18 ± 1 kcal/mol
Barrier: 92 ± 1 kcal/mol

* * *

Reactant: CSC1(S)C[SiH2]N1
Product: CSC1([S-])C[SiH2][NH2+]1
Reaction energy: 20 ± 1 kcal/mol
Barrier: 33 ± 1 kcal/mol

Reactant: CSC1(S)C[SiH2]N1
Product: C=C(S)SC.N=[SiH2]
Reaction energy: 46 ± 1 kcal/mol
Barrier: 54 ± 1 kcal/mol

Reactant: CSC1(S)C[SiH2]N1
Product: C[SiH2]NC(=S)SC
Reaction energy: -28 ± 1 kcal/mol
Barrier: 69 ± 1 kcal/mol

* * *

Reactant: CNC1=C(Cl)B(N)C1S
Product: CN[C@]12S[C@H]1B(N)[C@@H]2Cl
Reaction energy: 9 ± 1 kcal/mol
Barrier: 44 ± 1 kcal/mol

Reactant: CNC1=C(Cl)B(N)C1S
Product: C/[NH+]=C1/C2[B-](N)(S)C12Cl
Reaction energy: 32 ± 1 kcal/mol
Barrier: 47 ± 1 kcal/mol

Reactant: CNC1=C(Cl)B(N)C1S
Product: CN/C(C=S)=C(\Cl)BN
Reaction energy: 3 ± 1 kcal/mol
Barrier: 63 ± 1 kcal/mol

Reactant: CNC1=C(Cl)B(N)C1S
Product: CNC1=C(Cl)B(N)SC1
Reaction energy: -38 ± 1 kcal/mol
Barrier: 64 ± 1 kcal/mol

Reactant: CNC1=C(Cl)B(N)C1S
Product: C[NH2+]/[C-]=C(\Cl)B(N)C=S
Reaction energy: 50 ± 1 kcal/mol
Barrier: 74 ± 1 kcal/mol

Reactant: CNC1=C(Cl)B(N)C1S
Product: CN/C(CS)=C(\Cl)B=N
Reaction energy: 18 ± 1 kcal/mol
Barrier: 76 ± 1 kcal/mol

Reactant: CNC1=C(Cl)B(N)C1S
Product: CN/C(=C\Cl)C(S)B=N
Reaction energy: 23 ± 1 kcal/mol
Barrier: 82 ± 1 kcal/mol

Reactant: CNC1=C(Cl)B(N)C1S
Product: CN=C=C(Cl)B(N)CS
Reaction energy: 5 ± 1 kcal/mol
Barrier: 88 ± 1 kcal/mol